Retro-[2+1] cycloaddition: 5 computed examples (gas phase, no zero-point energy; products apart)

barrier, reaction energy in kJ/mol
COC(=O)C1=NC1=O | COC(=O)C#N.[C-]#[O+] | 49 ± 2 | -140 ± 2
N=C1OC1O | O=CO.[C-]#[NH+] | 107 ± 1 | -50 ± 1
O=NC#CC1CO1 | C#CC#[N+][O-].C=O | 133 ± 9 | -50 ± 2
C#C[C@@](Cl)(SCC)[C@@H]1CC1=O | C#CC(Cl)(C=C)SCC.[C-]#[O+] | 159 ± 3 | -75 ± 3
C=CC1(N=C)CO1 | C=C[C]N=C.C=O | 169 ± 2 | +154 ± 2